Substitution at oxygen: 9 computed examples (gas phase, electronic energies; relative to the pair in contact; products in contact; closed-shell steps only; machine-learned potential, ±3 kJ/mol)

reaction energy, barrier in kJ/mol
CC#C/C=C\C#N.O=[N+]=O | CC#C/C=C\C#[N+][O-].N#[O+] | -25 | 78
CC(=O)C/C=C/C#N.O=[N+]=O | CC(=O)C/C=C/C#[N+][O-].N#[O+] | 25 | 136
N#C/C=C\OC(F)(F)F.O=[N+]=O | N#[O+].[O-]N=C=C/C=[O+]/C(F)(F)F | 33 | 145
CC(=O)O/C=C/C#N.O=[N+]=O | CC(=O)O/C=C/C#[N+][O-].N#[O+] | 23 | 116
N#C/C=C\CCl.O=[N+]=O | N#[O+].[O-][N+]#C/C=C\CCl | 37 | 153
N#C/C=C/C(=O)O.O=[N+]=O | N#[O+].O=C(O)/C=C/C#[N+][O-] | 41 | 167
CC(C)(C)/C=C/C#N.O=[N+]=O | CC(C)(C)/C=C/C#[N+][O-].N#[O+] | 24 | 129
C=CC#N.O=[N+]=O | C=CC#[N+][O-].N#[O+] | 37 | 161
N#C/C=C\[N+](=O)[O-].[Br-] | N#C/C=C\N=O.[O-]Br | 248 | 260